Calculated reactions, lowest barriers found (electronic energies, gas phase; reactants and products apart; closed-shell steps only)

O=C1O[C@H](O)N[C@@H]2CON12

| product | barrier (kJ/mol) | reaction energy (kJ/mol) |
|---|---|---|
| O=CNC1CON1C(=O)O | 107 ± 3 | -66 ± 3 |
| C=O.O=C1N=CNC(O)O1 | 173 ± 9 | -144 ± 3 |
| NC1CON1C(=O)OC=O | 190 ± 3 | -27 ± 3 |
| O=C(O)N1OCC1/N=C/O | 225 ± 3 | -27 ± 3 |
| O/C1=N\OC/C=N/C(O)O1 | 230 ± 3 | 151 ± 3 |

C=C/N=C(/C)F.OC12NN1CS2

| product | barrier (kJ/mol) | reaction energy (kJ/mol) |
|---|---|---|
| C/C(F)=N/[C@H](C)O[C@@]12NN1CS2 | 176 ± 4 | -70 ± 4 |
| C/C=N\[C@](C)(F)O[C@@]12NN1CS2 | 186 ± 4 | -64 ± 4 |

C#CCC(C)(N)C=O

| product | barrier (kJ/mol) | reaction energy (kJ/mol) |
|---|---|---|
| C=C=CO/C=C(\C)N | 210 ± 2 | 78 ± 2 |
| C#CC[C@]1(C)N[C@H]1O | 253 ± 2 | 73 ± 2 |
| C=C=C.CC(N)=C=O | 315 ± 2 | 128 ± 2 |
| C[C@]1(N)C=C=C[C@H]1O | 345 ± 2 | 167 ± 2 |
| C#CC.CC(=N)C=O | 431 ± 2 | 71 ± 2 |